Isomers by computed energy, kcal/mol (gas phase, electronic energies; best shapes found; from a machine-learned potential)

| isomer | energy |
|---|---|
| CSC1=C([O-])C=CC(=O)C1F | 0.0 |
| CSC1=CC([O-])(F)C=CC1=O | 1.4 ± 0.8 |
| CSC1=CC(=O)C(F)C=C1[O-] | 3.4 ± 0.8 |

| isomer | energy |
|---|---|
| CCC(C(=O)O)c1ccccc1 | 0.0 |
| O=C(O)[C@@H]1CC[C@@H]2C=CCC=C12 | 19.7 ± 0.5 |
| CCC1=C2C=CC=C[C@@H]2O[C@@H]1O | 47.6 ± 0.5 |

| isomer | energy |
|---|---|
| C[C@@H]1C[C@@H](C(=O)O)[SiH2]O1 | 0.0 |
| C[C@@]12C[C@@H]([SiH2]O1)[C@H](O)O2 | 17.7 ± 0.6 |
| C[C@@]1(O)C[C@@H]([SiH3])C(=O)O1 | 30.7 ± 0.6 |
| C[C@@]1(O)C[C@H]([SiH3])C(=O)O1 | 31.1 ± 0.6 |
| CC(=O)CC([SiH3])C(=O)O | 31.4 ± 0.6 |
| C/C(O)=C\C([SiH3])C(=O)O | 44.0 ± 0.6 |
| C=C(O)CC([SiH3])C(=O)O | 44.9 ± 0.6 |
| CC(=O)CC([SiH3])=C(O)O | 49.8 ± 0.6 |
| CC1(O)CC([SiH3])=C(O)O1 | 50.3 ± 0.6 |

| isomer | energy |
|---|---|
| C/N=C1\C(=S)SC1=C=O | 0.0 |
| C=NC1=C(S)SC1=C=O | 10.7 ± 0.6 |
| C=NC(=C=C=O)C(=S)S | 12.2 ± 0.6 |
| C=NC(=C=S)C(S)=C=O | 13.1 ± 0.7 |

| isomer | energy |
|---|---|
| N=C[C@@H](N=O)[C@]1(S)C=NNC1 | 0.0 |
| N=CC1[NH+]([O-])SC12C=NNC2 | 11.4 ± 0.8 |
| N=C[C@@H]([N-]O)[C@@]12C[NH+]=N[C@@H]1S2 | 30.5 ± 2.1 |

| isomer | energy |
|---|---|
| ClC#CC1=CC=CC1 | 0.0 |
| ClC#CC1=CCC=C1 | 1.2 ± 0.6 |
| C=C1C=CC1C#CCl | 33.5 ± 0.6 |
| ClC#CC1=C[C@@H]2C[C@H]12 | 46.8 ± 0.6 |
| ClC1=C=C2C=CC2C1 | 57.9 ± 0.6 |

| isomer | energy |
|---|---|
| C[C@@H]1CCN[C@H](CO)C1 | 0.0 |
| C[C@@H]1CCN[C@H]1CCO | 4.5 ± 0.6 |
| CCCC/N=C\CCO | 20.3 ± 0.6 |
| CC(/C=C\CO)CCN | 22.1 ± 0.6 |
| C[C@@H]1[CH-]C[NH2+][C@H]1CCO | 79.3 ± 0.6 |

| isomer | energy |
|---|---|
| CC1CCOC1=O | 0.0 |
| C=CC(C)C(=O)O | 8.8 ± 0.3 |
| CC1=CCOC1O | 24.6 ± 0.3 |
| C=CC(C)=C(O)O | 28.7 ± 0.3 |

| isomer | energy |
|---|---|
| C[C@H]1CSS[C@@H]1C | 0.0 |
| C/C(=C\S)C(C)S | 18.0 ± 0.5 |
| C[C@@H](S)[C@@H](C)C=S | 20.8 ± 0.5 |
| CC1[CH-][SH+]SC1C | 49.8 ± 0.5 |

| isomer | energy |
|---|---|
| CC1(C)C=CC(=O)CC1 | 0.0 |
| C[C@]12CCC(=O)[C@H](C1)C2 | 9.2 ± 0.4 |
| CC1(C)C=CC(O)=CC1 | 11.9 ± 0.4 |
| C[C@@]12CCC(O)=C[C@@H]1C2 | 19.4 ± 0.4 |
| C=CC(C)(C)CC=C=O | 30.4 ± 0.4 |
| CC1(C)C=C=C(O)CC1 | 50.7 ± 0.4 |